Hydrogen shift: 11 computed examples (gas phase, electronic energies; closed-shell steps only; from a machine-learned potential)

(reaction energy, barrier; eV)
S=C1NCCC=C1S | [S-]C1=C(S)CCC=[NH+]1 | 1.08 ± 0.02 | 2.54 ± 0.02
NC1=C(F)OCC1 | NC1C[CH-][O+]=C1F | 2.03 ± 0.09 | 3.08 ± 0.02
CSC1=NN(C)CN1 | CSC1[N-]N(C)C=[NH+]1 | 0.89 ± 0.02 | 2.85 ± 0.03
CCCC1=C(C)NC=CC1 | CCCC1=C(C)[NH2+]C=C[CH-]1 | 2.02 ± 0.03 | 2.44 ± 0.03
CN1NCPC=C1O | CN1[NH2+]CP=C[C-]1O | 1.84 ± 0.02 | 2.45 ± 0.02
C=NC(CCC)C1COC1 | C=NC(CCC)[C-]1C[OH+]C1 | 3.65 ± 0.03 | 3.77 ± 0.03
CC[C@H](Br)[C@]1(F)N[C@H]2C[C@H]21 | CC[C@H](Br)[C@]1(F)[NH2+][C@H]2[CH-][C@H]21 | 2.93 ± 0.03 | 3.23 ± 0.03
C/C(O)=[O+]/Cc1ccc(F)cc1 | CC(=O)OCC1=C[CH+]C(F)=CC1 | 1.00 ± 0.04 | 1.19 ± 0.04
S=C1NCCC=C1S | [S-]C1=C(S)C=CC[NH2+]1 | 1.23 ± 0.03 | 2.64 ± 0.03
[BH3-]O/C(Cc1ccccc1)=[S+]\C | [BH3-]OC(/C=C1/C=CC=CC1)=[S+]\C | 1.16 ± 0.04 | 3.98 ± 0.04
CCC1C(C)=NS/C1=N\C | CCc1c(C)n[sH+]c1[N-]C | 1.68 ± 0.03 | 2.44 ± 0.03